Computed reactions, easiest found (gas phase, no zero-point energy; products apart; ±0.6 kcal/mol)

reaction, barrier, reaction energy (kcal/mol)
C=C1C[C@@](C)(O)[C@]1(C)N -> CC(=O)C/C(C)=C(/C)N | 44 | -21
C=C1C[C@@](C)(O)[C@]1(C)N -> C=C(C)C(C)(N)C(C)=O | 47 | -14
C=C1C[C@@](C)(O)[C@]1(C)N -> C=C1CC(C)(O)C1=C.N | 74 | 19
C=C1C[C@@](C)(O)[C@]1(C)N -> C=C(CC(C)=O)C(C)N | 74 | -13
C=C1C[C@@](C)(O)[C@]1(C)N -> C=C(CC(C)O)C(C)=N | 86 | -9